Calculated relative energies of isomers, kcal/mol (gas phase, electronic energies; best shapes found; machine-learned potential, ±0.7 kcal/mol)

isomer,energy
C[C@@]1(O)ONS[C@H]1F,0
CC(=O)C(F)SNO,6
C/C(O)=C(\F)SNO,15
C=C(O)C(F)SNO,19

---

isomer,energy
C[C@@]1(N)SCO[C@H](N)[C@@]1(C)Br,0
C[C@H](Br)[C@](C)(N)SCOC=N,9
CC(=N)SCO[C@H](N)[C@@H](C)Br,11

---

isomer,energy
C=C(C)C1(N)C=NNC1=O,0
C=C(C)C1(N)C=NN=C1O,18
C[C@@H]1C[C@H]2N=NC(=O)[C@@]12N,18
CC1(C)[C@@H]2N=NC(=O)[C@@]21N,21
C=C1C[C@@]2(O)NN=C[C@@]12N,25
C=C1CO[C@@H]2NN=C[C@@]12N,41

---

isomer,energy
N#CCCC(O)Cl,0
N=C1CC(Cl)CO1,2
N#CCC(Cl)CO,5